Loss of water: 15 computed examples (gas phase, electronic energies; products apart; closed-shell steps only; machine-learned potential, ±0.02 eV)

barrier, reaction energy in eV
- C=C(C)C(O)(Br)C/C=N\C → C=C(C)/C(Br)=C\C=N/C.O: 3.06, 0.56
- OC/C=C(\Cl)C(O)F → C=C=C(Cl)C(O)F.O: 3.13, 1.07
- CC(C)C(=N)C(O)O → CC(C)C(=N)C=O.O: 1.91, 0.51
- C=C(C)C#CC(O)(O)Cl → C=C(C)C#CC(=O)Cl.O: 1.91, 0.03
- CN(C)CC(O)=C=NCN → CN(C)C=C=C=NCN.O: 3.64, 0.51
- O=C(F)/N=C1/CCC(O)C1 → O.O=C(F)/N=C1\C=CCC1: 2.50, 0.38
- CC(O)(P)COO → C/C(P)=C\OO.O: 3.15, 0.51
- OCC(Cl)SO → C=C(Cl)SO.O: 2.83, 0.59
- C=CC(O)N(O)SC(=C)CC → C=C/C(O)=N/SC(=C)CC.O: 2.03, -1.75
- O=C(F)/N=C1/CCC(O)C1 → O.O=C(F)N=C1CC=CC1: 3.14, 0.62
- C/C(=N/CO)C(=O)O → CC1=NCOC1=O.O: 1.74, -0.22
- C[C@@H](CCl)[C@H](O)NS → CC(/C=N/S)CCl.O: 2.48, 0.47
- CNC(O)/C=C\F → C/N=C/C=C\F.O: 2.16, 0.34
- C[C@@H](CCl)[C@H](O)NS → CC(/C=N\S)CCl.O: 2.58, 0.49
- CC(O)(P)COO → CC(=P)COO.O: 2.26, 0.54